Computed reactions, easiest found (gas phase, electronic energies; reactants and products apart; closed-shell steps only)

**C=C(N)CON(C)CC**

| product | barrier (kJ/mol) | reaction energy (kJ/mol) |
|---|---|---|
| C=C(N)CO.C=NCC | 240 ± 3 | -67 ± 3 |
| C/C=N/C.C=C(N)CO | 245 ± 3 | -84 ± 3 |
| CCN(C)OCC(C)=N | 282 ± 3 | -10 ± 3 |
| C=C(N)C[N+](C)([O-])CC | 320 ± 3 | +24 ± 3 |
| C=C(N)C=O.CCNC | 347 ± 3 | -108 ± 3 |
| C=C(N)COCN(C)C | 371 ± 3 | -104 ± 3 |
| CN1CCCC(N)CO1 | 449 ± 3 | -49 ± 3 |

**CC[C@](C)(SN)[C@H](C)Cl**

| product | barrier (kJ/mol) | reaction energy (kJ/mol) |
|---|---|---|
| C=CC(C)(CC)SN.Cl | 238 ± 3 | +82 ± 3 |
| CCC(=S)C(C)Cl.CN | 389 ± 3 | +78 ± 3 |
| CC[C@H](C)[C@@](C)(Cl)SN | 406 ± 3 | +4 ± 3 |

**CN(N)C#N.COC(O)N=S**

| product | barrier (kJ/mol) | reaction energy (kJ/mol) |
|---|---|---|
| CN(N)C1=NSNC(O)OC1 | 197 ± 9 | -206 ± 9 |
| COC(O)N(C)SN(N)C#N | 214 ± 9 | -155 ± 9 |

**CCC1(S)CO1**

| product | barrier (kJ/mol) | reaction energy (kJ/mol) |
|---|---|---|
| CCC(=S)CO | 145 ± 2 | -66 ± 2 |
| CCC(S)C=O | 200 ± 9 | -86 ± 2 |
| CCC(=O)CS | 212 ± 2 | -107 ± 2 |
| C/C=C(\S)CO | 230 ± 2 | -52 ± 2 |
| CCC(=S)OC | 270 ± 2 | -81 ± 2 |
| C/C=C1\CO1.S | 303 ± 2 | +125 ± 2 |
| CC.S=C1CO1 | 359 ± 2 | +86 ± 2 |